Computed reactions and barriers (electronic energies, gas phase; products apart; closed-shell steps only)

O=[C:1]=C1N[CH:2](N=[S:3])[O:4]1>>O=[c:1]1c(=[O:4])[nH][cH:2]n[s:3]1
broken C2–O4; formed C1–S3
ΔE = -105 ± 2 kcal/mol, barrier 3 ± 2 kcal/mol

O=C=C1O[CH:2](N=S)[NH:1]1>>[O+]#CC(O/[CH:2]=N/[S-])=[NH:1]
broken N1–C2
ΔE = -19 ± 2 kcal/mol, barrier 25 ± 2 kcal/mol

O=[C:1]=[C:2]1NC(N=S)[O:3]1>>[O-][C:1]1=[C:2]=[NH+]C(N=S)[O:3]1
broken C2–O3; formed C1–O3
ΔE = -27 ± 2 kcal/mol, barrier 31 ± 2 kcal/mol

* * *

C[C@]1(N)SCO[C@@H](N)[C@:1]1([CH3:2])[Br:3]>>C[C@]1(N)SCO[C@@H](N)[C:1]1=[CH2:2].[BrH:3]
broken C1–Br3, C2–H4; formed Br3–H4
ΔE = 22 ± 1 kcal/mol, barrier 55 ± 1 kcal/mol

C[C@]1(Br)[C@H](N)OCS[C@:2]1([CH3:1])[NH2:3]>>C[C@]1(Br)[C@H](N)OCS[C:2]1=[CH2:1].[NH3:3]
broken C1–H4, C2–N3; formed N3–H4
ΔE = 16 ± 1 kcal/mol, barrier 75 ± 1 kcal/mol

C[C@]1(N)SCO[C@@H:1]([NH2:2])[C@:3]1(C)Br>>C[C@](N)(SCO[CH:1]=[NH:2])[C@@H:3](C)Br
broken C1–C3, N2–H4; formed C3–H4
ΔE = 9 ± 1 kcal/mol, barrier 87 ± 1 kcal/mol

C[C@:1]1([NH2:2])SCO[C@@H](N)[C@:3]1(C)Br>>C[C:1](SCO[C@@H](N)[C@H:3](C)Br)=[NH:2]
broken C1–C3, N2–H4; formed C3–H4
ΔE = 11 ± 1 kcal/mol, barrier 95 ± 1 kcal/mol

* * *

C=[C:1]=C1C[CH2:2]C(C=O)=N1>>C=[CH:1]C1=NC(C=O)=[CH:2]C1
broken C2–H3; formed C1–H3
ΔE = -16 ± 1 kcal/mol, barrier 73 ± 1 kcal/mol

C=[C:1]=C1N=C(C=O)[CH2:3][CH2:2]1>>C=[C:1]1/C(=N/C(C=O)=[CH2:3])[CH2:2]1
broken C2–C3; formed C1–C2
ΔE = 36 ± 1 kcal/mol, barrier 76 ± 1 kcal/mol

O=CC1=[N:2]C(=C=[CH2:1])CC1>>[O-]/C=C1\CCC(C#[CH:1])=[NH+:2]1
broken C1–H3; formed N2–H3
ΔE = 21 ± 1 kcal/mol, barrier 84 ± 2 kcal/mol

O=C[C:2]1=NC(=C=[CH2:1])CC1>>O=C[CH:2]1CCC(C#[CH:1])=N1
broken C1–H3; formed C2–H3
ΔE = 5 ± 1 kcal/mol, barrier 87 ± 1 kcal/mol

* * *

C=CC1=N[N:1]([Br:2])C[CH:3]1C>>C=CC1=[C:3](C)C[N:1]=N1.[BrH:2]
broken N1–Br2, C3–H4; formed Br2–H4
ΔE = -3 ± 1 kcal/mol, barrier 28 ± 1 kcal/mol

C=CC1=N[N:1]([Br:2])[CH2:3]C1C>>C=CC1=N[N:1]=[CH:3]C1C.[BrH:2]
broken N1–Br2, C3–H4; formed Br2–H4
ΔE = -5 ± 1 kcal/mol, barrier 34 ± 2 kcal/mol

CC1C[N:2]([Br:3])N=C1C=[CH2:1]>>CC1C[N:2]=N/C1=C\[CH2:1][Br:3]
broken N2–Br3; formed C1–Br3
ΔE = -17 ± 1 kcal/mol, barrier 34 ± 2 kcal/mol

C=[CH:1]C1=[N:2]N(Br)CC1C>>C=[C:1]=C1C(C)CN(Br)[NH:2]1
broken C1–H3; formed N2–H3
ΔE = 21 ± 1 kcal/mol, barrier 82 ± 1 kcal/mol